[1,5] hydrogen shift, calculated (gas phase, electronic energies; closed-shell steps only)

reaction energy, barrier in kJ/mol
CC/C(=C/S)C(N)=O | CC/C(C=S)=C(\N)O | 11 ± 2 | 20 ± 2
SCOC1=NCC[SiH2]1 | [S-]COC1=[NH+]CC[SiH2]1 | 64 ± 2 | 66 ± 2
C#CCC[O-] | [C-]#CCCO | -5 ± 1 | 120 ± 1
C=NC(OC#N)=C(C)C | C=C(C)/C(=N\C)OC#N | -30 ± 3 | 135 ± 3
C#C/C(C)=C/C(=C)F | C#CC(=C)/C=C(\C)F | -1 ± 2 | 163 ± 2
C/C=C/C(CO)=C(\C)F | C=C(F)/C(=C\CC)CO | 21 ± 3 | 182 ± 3
COC(N)C(C)=C=S | C=[O+]C(N)/C(C)=C/[S-] | 176 ± 9 | 182 ± 9
NC1=C(S)OCC=C1 | NC1=CC=COC1S | -17 ± 2 | 187 ± 2
CC1=CC(N)=CCO1 | CC1C=C(N)C=CO1 | 7 ± 2 | 209 ± 2
C/C=N/C(=C=CN)CC | C=C/N=C(\C=C\N)CC | -70 ± 3 | 237 ± 3
C=CC(=C)/C=C/C#CN | C=CC(=C)CC=C=C=N | 20 ± 3 | 297 ± 3
CC#CC(=N)SC | C=C=C=C(N)SC | 59 ± 2 | 317 ± 2
N/N=C/C#CSC#CF | N=NC=C=CSC#CF | 14 ± 3 | 328 ± 3
C/C=C1\C=CC1(F)P | C=CC1=CCC1(F)P | -13 ± 2 | 337 ± 2
CC(=O)N(C1=CC1)C(C)(C)Cl | C[C-](O)[N+](=C1C=C1)C(C)(C)Cl | 320 ± 3 | 343 ± 3